Computed reactions, easiest found (gas phase, no zero-point energy; reactants and products apart; from a machine-learned potential)

reaction, barrier, reaction energy (kJ/mol)
C#COCP(C)C(=C)C >> C=C(C)P(C)CC=C=O  198 ± 9  -177 ± 3
C=C(S)C(O)O.CPC1=CCO1 >> C=C(SC1(PC)CCO1)C(O)O  99 ± 4  -113 ± 4
C=C(S)C(O)O.CPC1=CCO1 >> CP[C@]1([C@](C)(S)C(O)O)C=CO1  189 ± 4  -90 ± 4
C=C(S)C(O)O.CPC1=CCO1 >> C=C(S)[C@H](O)O[C@@H]1CO[C@H]1PC  269 ± 4  -76 ± 4
C[C@H](N)C[C@H]1NC=NC1=O >> C[C@H]1C[C@H]2N[C@H](NC2=O)N1  208 ± 3  -24 ± 3
C[C@H](N)C[C@H]1NC=NC1=O >> C[C@H]1C[C@@H](NC=N)C(=O)N1  231 ± 3  -42 ± 3
C[C@H](N)C[C@H]1NC=NC1=O >> CC(C)N.O=C1C=NC=N1  401 ± 3  162 ± 3
C[C@H](N)C[C@H]1NC=NC1=O >> CC(N)/C=C/C(=O)NC=N  407 ± 3  46 ± 3
CCC(=S)[C@H]1O[C@@]1(C)CO >> CC[C@]1(S)OC[C@]2(C)O[C@@H]21  109 ± 3  -39 ± 3
CCC(=S)[C@H]1O[C@@]1(C)CO >> CC/C([S-])=C\[O+]=C(/C)CO  184 ± 3  111 ± 9
CCC(=S)[C@H]1O[C@@]1(C)CO >> CC/C(S)=C\O/C(C)=C\O  224 ± 9  -2 ± 3
CCC(=S)[C@H]1O[C@@]1(C)CO >> CCC(=S)C(O)/C(C)=C\O  255 ± 3  -53 ± 3
CCC(=S)[C@H]1O[C@@]1(C)CO >> CCC(=S)C(=O)C(C)CO  256 ± 9  -85 ± 3
CCC(=S)[C@H]1O[C@@]1(C)CO >> CC/C(S)=C1\OC1(C)CO  256 ± 3  35 ± 3
CCC(=S)[C@H]1O[C@@]1(C)CO >> CCC(=S)C(O)/C(C)=C/O  266 ± 3  -58 ± 3
CCC(=S)[C@H]1O[C@@]1(C)CO >> C/C=C(\S)[C@H]1O[C@@]1(C)CO  270 ± 3  7 ± 3
CCC(=S)[C@H]1O[C@@]1(C)CO >> C=C(CO)C(O)C(=S)CC  278 ± 3  -25 ± 3